Computed reactions and their energies (gas phase, electronic energies; relative to separate molecules; machine-learned potential, ±4 kJ/mol)

O=C(CBr)OP(=O)(O)[OH:1].c1c[cH:2][cH:3][nH]1 → O=C(CBr)OP(=O)(O)[O:1][CH:3]1NC=C[CH2:2]1 (addition): broken O1–H4; formed O1–C3, H4–C2; ΔE = +25 kJ/mol

O=C(CBr)O[P:1](O)(O)=[O:2].c1cc[nH:3]c1 → O=C(CBr)O[P:1](O)(O)([OH:2])[n:3]1cccc1 (addition): broken N3–H4; formed P1–N3, O2–H4; ΔE = +54 kJ/mol